Calculated reactions (gas phase, electronic energies; relative to separate molecules; closed-shell steps only)

reactant: OCCOC(F)[CH2:2]N=[NH:1]
product: OCCOC(F)/[CH:2]=N/[NH2:1]
bonds: broken C2-H3; formed N1-H3
barrier: 67.9 ± 0.6 kcal/mol

reactant: N=NCC(F)[O:1][CH2:2][CH2:3]O
product: N=NCC(F)[OH:1].O[CH:3]=[CH2:2]
bonds: broken O1-C2, C3-H4; formed O1-H4
barrier: 73.1 ± 0.6 kcal/mol

reactant: N=NCC(F)O[CH2:1][CH2:2][OH:3]
product: N=NCC(F)O[CH:1]=[CH2:2].[OH2:3]
bonds: broken C1-H4, C2-O3; formed O3-H4
barrier: 74.8 ± 0.6 kcal/mol

reactant: N=NC[CH:1]([F:2])[O:3][CH2:4]CO
product: N=NC[CH:1]=[O:3].OC[CH2:4][F:2]
bonds: broken C1-F2, O3-C4; formed F2-C4
barrier: 79.3 ± 0.7 kcal/mol

reactant: N=NCC(F)O[CH2:1][CH2:2][OH:3]
product: N=NCC(F)O[CH3:1].[CH2:2]=[O:3]
bonds: broken C1-C2, O3-H4; formed C1-H4
barrier: 113.1 ± 0.6 kcal/mol

reactant: C1N[C:1]12O[S:2]2
product: C1[NH+]=[C:1]1O[S-:2]
bonds: broken C1-S2
barrier: 27.6 ± 0.4 kcal/mol

reactant: [CH2:1]1[NH:2][C:3]12[O:4][S:5]2
product: [C:3](=[O:4])=[S:5].[CH2:1]=[NH:2]
bonds: broken C1-C3, N2-C3, O4-S5
barrier: 29.7 ± 2.0 kcal/mol

reactant: C1N[C:1]12S[O:2]2
product: C1N[C:1]1=S=[O:2]
bonds: broken C1-O2
barrier: 30.9 ± 0.3 kcal/mol

reactant: O1S[C:3]12[CH2:1][NH:2]2
product: O1S/[C:3]1=[N:2]\[CH3:1]
bonds: broken C1-C3, N2-H4; formed C1-H4
barrier: 57.8 ± 0.4 kcal/mol

reactant: CCC1=[C:1]=C(N[NH2:2])CCC1
product: CCC1=[CH:1][C-]([NH+]=[NH:2])CCC1
bonds: broken N2-H3; formed C1-H3
barrier: 16.2 ± 0.7 kcal/mol

reactant: CCC1=[C:1]=C([NH:2]N)CCC1
product: CCC1=[CH:1]/C(=[N:2]/N)CCC1
bonds: broken N2-H3; formed C1-H3
barrier: 26.5 ± 0.7 kcal/mol

reactant: CCC1=C=[C:1](NN)[CH2:2][CH2:3]C1
product: CCC(=C=[CH:1]NN)C[CH:3]=[CH2:2]
bonds: broken C1-C2, C3-H4; formed C1-H4
barrier: 67.5 ± 0.7 kcal/mol

reactant: CCC1=C=[C:1]([NH:2]N)[CH2:3]CC1
product: CCC(=C=[C:1]=[N:2]N)CC[CH3:3]
bonds: broken C1-C3, N2-H4; formed C3-H4
barrier: 86.2 ± 0.7 kcal/mol

reactant: CC1(C)O[NH:1]C(=[O:2])C1=S
product: CC1(C)O[N:1]=C([OH:2])C1=S
bonds: broken N1-H3; formed O2-H3
barrier: 49.4 ± 0.6 kcal/mol

reactant: C[C:1]1([CH3:2])C(=S)C(=O)N[O:3]1
product: C[C:1](C(=S)C(=O)N[OH:3])=[CH2:2]
bonds: broken C1-O3, C2-H4; formed O3-H4
barrier: 61.3 ± 0.6 kcal/mol

reactant: CC1(C)O[NH:1]C(=O)[C:2]1=[S:3]
product: CC1(C)O[N:1]2C(=O)[C:2]12[SH:3]
bonds: broken N1-H4; formed N1-C2, S3-H4
barrier: 91.7 ± 0.6 kcal/mol

reactant: O=C1OOO[C:2]1=[O:1].O=C1O[O:3][S:4]1
product: O=C1OOO[C:2]12[O:1][S:4]C(=O)O[O:3]2
bonds: broken O3-S4; formed O1-S4, C2-O3
barrier: 35.4 ± 0.9 kcal/mol

reactant: O=C1OOO[C:1]1=[O:2].O=[C:3]1OO[S:4]1
product: O=C1OOO[C:1]12[O:2][C:3](=O)OO[S:4]2
bonds: broken C3-S4; formed C1-S4, O2-C3
barrier: 38.1 ± 1.0 kcal/mol

reactant: C[C@@H]1C[BH:1][C@:2](N)([PH2:3])[C@@H]1S
product: C[C@@H]1C[BH2-:1][PH:3][C:2](=[NH2+])[C@@H]1S
bonds: broken B1-C2, P3-H4; formed B1-P3, B1-H4
barrier: 23.7 ± 0.6 kcal/mol

reactant: C[C@@H]1C[BH:1][C@]([NH2:2])([PH2:3])[C@@H]1S
product: CC1C[BH-:1]2C([NH3+:2])(C1S)[PH:3]2
bonds: broken P3-H4; formed B1-P3, N2-H4
barrier: 40.5 ± 0.6 kcal/mol

reactant: C[C@@H]1C[BH:1][C@@:2](P)([NH2:3])[C@@H]1S
product: C[C@@H]1C[BH2-:1][NH+:3]=[C:2](P)[C@@H]1S
bonds: broken B1-C2, N3-H4; formed B1-N3, B1-H4
barrier: 42.2 ± 0.6 kcal/mol

reactant: C[C@@H]1CB[C@:1](N)(P)[C@@H:2]1[SH:3]
product: C[C@H](CB[C@H:1](N)P)[CH:2]=[S:3]
bonds: broken C1-C2, S3-H4; formed C1-H4
barrier: 72.3 ± 0.7 kcal/mol

reactant: CC1=NN[CH:1](C)[S:2]N1N
product: C/C(=N/[NH+]=[CH:1]/C)N(N)[S-:2]
bonds: broken C1-S2
barrier: 26.9 ± 0.7 kcal/mol

reactant: CC1=N[NH:1][CH:2](C)[S:3][N:4]1N
product: C/C(N=[NH:1])=[N:4]\N.C[CH:2]=[S:3]
bonds: broken N1-C2, S3-N4
barrier: 37.2 ± 0.6 kcal/mol

reactant: CC1N[N:2]=C([CH3:1])N(N)S1
product: CC1N[NH:2]C(=[CH2:1])N(N)S1
bonds: broken C1-H3; formed N2-H3
barrier: 68.7 ± 0.6 kcal/mol

reactant: COCC(=N)[CH:1]1[CH2:2][S:3]1
product: COCC(=N)[CH2:1][CH:2]=[S:3]
bonds: broken C1-S3, C2-H4; formed C1-H4
barrier: 53.4 ± 0.6 kcal/mol

reactant: COCC(=N)[CH:1]1[CH2:2][S:3]1
product: COCC(=N)/[CH:1]=[CH:2]\[SH:3]
bonds: broken C1-S3, C2-H4; formed S3-H4
barrier: 54.8 ± 2.1 kcal/mol

reactant: C1SC1C([CH2:3][O:2][CH3:1])=[NH:4]
product: C1SC1C(=[CH2:3])[NH2:4].[CH2:1]=[O:2]
bonds: broken C1-H5, O2-C3; formed N4-H5
barrier: 55.8 ± 0.6 kcal/mol

reactant: COCC(=N)[CH:1]1[CH2:2][S:3]1
product: COCC(=N)[C:1](=[CH2:2])[SH:3]
bonds: broken C1-H4, C2-S3; formed S3-H4
barrier: 59.7 ± 2.1 kcal/mol

reactant: COC[C:1](=[NH:2])[CH:3]1[CH2:4][S:5]1
product: COC[C:1]1([NH2:2])[CH:3]=[CH:4][S:5]1
bonds: broken C3-S5, C4-H6; formed C1-S5, N2-H6
barrier: 61.3 ± 0.6 kcal/mol

reactant: COCC(=[NH:1])[CH:2]1CS1
product: COC/C([NH2:1])=[C:2]1\CS1
bonds: broken C2-H3; formed N1-H3
barrier: 68.8 ± 0.6 kcal/mol